Calculated relative energies of isomers, kcal/mol (gas phase, electronic energies; best shapes found; ±0.6 kcal/mol)

CNC(C=O)C1CC1  0.0
COCC(=N)C1CC1  4.1
COC(N)C=C1CC1  20.4
CO[C@@H]1N[C@@H]1C1CC1  22.2